Calculated reactions (gas phase, no zero-point energy; relative to separate molecules)

C=C(C=N)CO.C=C1CN=C1F

| product | barrier (eV) |
|---|---|
| C=C1CNC1(F)C/C(C=N)=C\O | 1.47 ± 0.04 |
| C=C1C[N+](C/C(=C\[NH-])CO)=C1F | 1.62 ± 0.09 |
| C=C1C=N[C@]1(F)[C@@](C)(C=N)CO | 2.06 ± 0.04 |